Addition, calculated barrier and reaction energy (electronic energies, gas phase; relative to separate molecules; closed-shell steps only; from a machine-learned potential)

(barrier, reaction energy; kcal/mol)
Cl.O=C=NCF>>O=C(Cl)NCF  23.9 ± 0.4  -16.2 ± 0.4
F.O=C=NCO>>O=C(F)NCO  30.1 ± 0.4  -19.6 ± 0.4
C1=CCC=C1.CC(=O)NCN=C=O>>CC(=O)N/C=N\C(=O)C1C=CCC1  36.0 ± 0.9  -19.2 ± 0.9
C1=CCC=C1.CC(C)CN=C=O>>CC(C)/C=N\C(=O)C1C=CCC1  37.0 ± 0.8  -9.6 ± 0.8
C=C(Br)C1=NC1.CSC=S>>C=C(Br)C1=CN1SCSC  42.9 ± 0.8  23.2 ± 0.7
C#CCN=C=O.NO>>NO/C=C/CN=C=O  47.2 ± 0.6  -32.8 ± 0.6